Lowest calculated barriers found (gas phase, no zero-point energy; products apart)

reaction, reaction energy, barrier (kcal/mol)
C/N=C\C=C(\C)P(C)C -> C=N/C=C\C(C)P(C)C | -1.2 ± 0.6 | 37.6 ± 0.6
C/N=C\C=C(\C)P(C)C -> CN1C=CC1(C)P(C)C | +16.1 ± 0.6 | 55.1 ± 0.7
C/N=C\C=C(\C)P(C)C -> C=N/C=C/C(C)P(C)C | -0.7 ± 0.6 | 69.6 ± 2.1
C/N=C\C=C(\C)P(C)C -> CN[C]/C=C(/C)P(C)C | +31.1 ± 0.6 | 79.0 ± 0.6
C/N=C\C=C(\C)P(C)C -> C.CN=C=C/C(C)=P/C | +25.1 ± 0.6 | 79.0 ± 0.6
C/N=C\C=C(\C)P(C)C -> C=C(/C=C/NC)P(C)C | -0.8 ± 0.6 | 93.0 ± 0.6
C/N=C\C=C(\C)P(C)C -> C/C=C/C(=N\C)P(C)C | -2.0 ± 0.6 | 102.8 ± 2.1